Calculated reaction energies (gas phase, no zero-point energy; ±3 kJ/mol)

Start: C=C/C=C(/CF)C(=C)C(=C)C
→ C=C(C)C1=C(CF)C=CCC1: energy change -75 kJ/mol
→ C=C(C)C1=C(CF)[C@H]2C[C@H]2C1: energy change -34 kJ/mol